Easiest reactions found, calculated (electronic energies, gas phase; products apart; closed-shell steps only; from a machine-learned potential, ±3 kJ/mol)

# N#CC[C@@H]1C=C[C@H](CO)C=C1

| product | barrier (kJ/mol) | reaction energy (kJ/mol) |
|---|---|---|
| C=O.N#CCC1C=CC=CC1 | 212 | 81 |
| N#CC[C@H]1C=C[C@H]2CO[C@H]2C1 | 306 | 48 |
| N#CC[C@H]1C=C[C@H]2CO[C@@H]1C2 | 331 | -30 |
| C=O.N#CCC1C=CCC=C1 | 378 | 85 |

# C=C=C=CONCNC

| product | barrier (kJ/mol) | reaction energy (kJ/mol) |
|---|---|---|
| C=C=C=CON=C.CN | 217 | 46 |